Lowest calculated barriers found (gas phase, electronic energies; reactants and products apart; closed-shell steps only; machine-learned potential)

reactant: CCC1=C[C@@H](C)[C@@H]1F
product: C/C=C/C(=C/F)CC
reaction energy: -8 ± 1 kcal/mol
barrier: 31 ± 1 kcal/mol


reactant: COC(O)N(N)CBr
product: CO.NN(C=O)CBr
reaction energy: 5 ± 1 kcal/mol
barrier: 40 ± 1 kcal/mol

reactant: COC(O)N(N)CBr
product: COC=O.NNCBr
reaction energy: 4 ± 1 kcal/mol
barrier: 46 ± 1 kcal/mol

reactant: COC(O)N(N)CBr
product: C=NC(O)OC.NBr
reaction energy: 25 ± 1 kcal/mol
barrier: 54 ± 1 kcal/mol

reactant: COC(O)N(N)CBr
product: COC(O)[N+](=N)[CH-]Br.[H][H]
reaction energy: 54 ± 1 kcal/mol
barrier: 77 ± 1 kcal/mol


reactant: CCOC(=S)Br.N#CC1(O)CC1
product: CCO.N#CC1(OC(=S)Br)CC1
reaction energy: 11 ± 1 kcal/mol
barrier: 54 ± 1 kcal/mol

reactant: CCOC(=S)Br.N#CC1(O)CC1
product: CC/N=C(\SC(=O)Br)C1(O)CC1
reaction energy: -22 ± 1 kcal/mol
barrier: 55 ± 1 kcal/mol


reactant: C=C(C)C(C)(S)S
product: C=C(C)C(C)=S.S
reaction energy: 11 ± 1 kcal/mol
barrier: 45 ± 1 kcal/mol

reactant: C=C(C)C(C)(S)S
product: CC1(C)SC1(C)S
reaction energy: -6 ± 1 kcal/mol
barrier: 51 ± 1 kcal/mol

reactant: C=C(C)C(C)(S)S
product: C=C(C)C(=C)S.S
reaction energy: 16 ± 1 kcal/mol
barrier: 61 ± 1 kcal/mol


reactant: C=CC(O)C(=C=N)CO
product: C=CC=O.NC#CCO
reaction energy: 26 ± 1 kcal/mol
barrier: 43 ± 1 kcal/mol

reactant: C=CC(O)C(=C=N)CO
product: C[C@@H]1OCC(=C=N)[C@H]1O
reaction energy: -11 ± 1 kcal/mol
barrier: 56 ± 1 kcal/mol

reactant: C=CC(O)C(=C=N)CO
product: C=CC(O)C=C=N.C=O
reaction energy: 22 ± 1 kcal/mol
barrier: 65 ± 1 kcal/mol

reactant: C=CC(O)C(=C=N)CO
product: C=CC=O.N=C=CCO
reaction energy: 13 ± 1 kcal/mol
barrier: 66 ± 1 kcal/mol


reactant: C#CC(=S)CO.CP1OC(=O)S1
product: CP1OC2(OC=C=C(CO)S2)S1
reaction energy: 20 ± 1 kcal/mol
barrier: 40 ± 1 kcal/mol

reactant: C#CC(=S)CO.CP1OC(=O)S1
product: CP1OC2(C=C=C(CO)SO2)S1
reaction energy: 27 ± 1 kcal/mol
barrier: 44 ± 1 kcal/mol


reactant: C=N[C@@H](C)[C@]1(C)CS1
product: C=C(C)SC/N=C/C
reaction energy: 4 ± 1 kcal/mol
barrier: 51 ± 1 kcal/mol

reactant: C=N[C@@H](C)[C@]1(C)CS1
product: C=NC(C)C(=C)CS
reaction energy: 6 ± 1 kcal/mol
barrier: 58 ± 1 kcal/mol

reactant: C=N[C@@H](C)[C@]1(C)CS1
product: C=N/C(C)=C(\C)CS
reaction energy: 4 ± 1 kcal/mol
barrier: 59 ± 1 kcal/mol

reactant: C=N[C@@H](C)[C@]1(C)CS1
product: C/C=N/C.CC1=CS1
reaction energy: 53 ± 1 kcal/mol
barrier: 73 ± 1 kcal/mol


reactant: CC(C)=C=C(C)F
product: C=C(C)C#CC.F
reaction energy: 10 ± 1 kcal/mol
barrier: 62 ± 1 kcal/mol

reactant: CC(C)=C=C(C)F
product: C=C=C=C(C)C.F
reaction energy: 20 ± 1 kcal/mol
barrier: 66 ± 1 kcal/mol

reactant: CC(C)=C=C(C)F
product: C=C(F)C=C(C)C
reaction energy: -14 ± 1 kcal/mol
barrier: 67 ± 1 kcal/mol

reactant: CC(C)=C=C(C)F
product: CC1=C(F)C1(C)C
reaction energy: 23 ± 1 kcal/mol
barrier: 74 ± 2 kcal/mol

reactant: CC(C)=C=C(C)F
product: C.C=C(C)C#CF
reaction energy: 39 ± 1 kcal/mol
barrier: 104 ± 1 kcal/mol


reactant: CCC(O)N=O.CNC1=CN1C
product: C/N=C1/CN1C.CCC(O)N=O
reaction energy: -33 ± 1 kcal/mol
barrier: 10 ± 1 kcal/mol


reactant: C#C[Si](CC)(NOC)OC
product: C#C[Si](NCC)(OC)OC
reaction energy: -67 ± 1 kcal/mol
barrier: 54 ± 2 kcal/mol

reactant: C#C[Si](CC)(NOC)OC
product: CC[Si]1(OC)N/C1=C\OC
reaction energy: -16 ± 1 kcal/mol
barrier: 64 ± 2 kcal/mol

reactant: C#C[Si](CC)(NOC)OC
product: C#C[SiH](CC)NOC.C=O
reaction energy: 54 ± 1 kcal/mol
barrier: 80 ± 1 kcal/mol

reactant: C#C[Si](CC)(NOC)OC
product: CON[Si]1(OC)C=CCC1
reaction energy: -21 ± 1 kcal/mol
barrier: 84 ± 2 kcal/mol


reactant: CNC=C(N)N.O=NCC1CS1
product: CN[C@@H](C(=N)N)N(O)C[C@H]1CS1
reaction energy: -36 ± 1 kcal/mol
barrier: 1 ± 1 kcal/mol


reactant: C[C@@H]1BOC[C@H](C)[C@H]1O
product: CC1=CC(C)COB1.O
reaction energy: 9 ± 1 kcal/mol
barrier: 65 ± 1 kcal/mol

reactant: C[C@@H]1BOC[C@H](C)[C@H]1O
product: CC1=CC(C)BOC1.O
reaction energy: 12 ± 1 kcal/mol
barrier: 71 ± 1 kcal/mol

reactant: C[C@@H]1BOC[C@H](C)[C@H]1O
product: CC(C)[C@@H](O)[C@H](C)B=O
reaction energy: -11 ± 1 kcal/mol
barrier: 81 ± 1 kcal/mol

reactant: C[C@@H]1BOC[C@H](C)[C@H]1O
product: C=C(C)[C@@H](O)[C@H](C)BO
reaction energy: 10 ± 1 kcal/mol
barrier: 85 ± 1 kcal/mol

reactant: C[C@@H]1BOC[C@H](C)[C@H]1O
product: CCBOCC(C)C=O
reaction energy: 12 ± 1 kcal/mol
barrier: 87 ± 1 kcal/mol

reactant: C[C@@H]1BOC[C@H](C)[C@H]1O
product: CCCOBC(C)C=O
reaction energy: 9 ± 1 kcal/mol
barrier: 91 ± 1 kcal/mol